Computed reactant, transition state and product (gas phase, no zero-point energy; ±0.7 kcal/mol)

NCC(CCCO)C(N)=O → N=C(O)C(CN)CCCO ([1,3] hydrogen shift)

24
reactant, positions in Å
C 0.46 0.41 -0.33
C -1.04 0.16 -0.27
C -1.62 -0.09 -1.66
N -1.51 1.12 -2.47
C 1.04 1.00 0.96
C 2.47 0.55 1.20
O 2.42 -0.86 1.44
C -1.48 -0.97 0.65
N -0.53 -1.80 1.14
O -2.67 -1.15 0.87
H 0.97 -0.52 -0.57
H 0.65 1.09 -1.16
H -1.54 1.05 0.14
H -2.65 -0.45 -1.54
H -1.05 -0.88 -2.14
H -1.73 0.91 -3.44
H -2.20 1.80 -2.17
H 1.01 2.09 0.93
H 0.45 0.70 1.83
H 2.89 1.07 2.07
H 3.09 0.77 0.33
H 3.32 -1.19 1.49
H 0.45 -1.58 1.13
H -0.85 -2.50 1.79

24
transition state, 45.2 kcal/mol above the reactant
C 0.49 0.43 -0.35
C -1.00 0.16 -0.24
C -1.64 -0.11 -1.61
N -1.59 1.10 -2.43
C 1.10 1.01 0.93
C 2.54 0.59 1.12
O 2.54 -0.82 1.34
C -1.30 -0.99 0.67
N -0.50 -1.80 1.29
O -2.51 -1.37 0.94
H 0.99 -0.51 -0.60
H 0.65 1.11 -1.19
H -1.51 1.02 0.19
H -2.65 -0.50 -1.46
H -1.06 -0.89 -2.12
H -1.81 0.89 -3.39
H -2.28 1.76 -2.11
H 1.04 2.10 0.91
H 0.54 0.68 1.81
H 2.98 1.10 1.98
H 3.13 0.83 0.23
H 3.44 -1.13 1.41
H 0.51 -1.72 1.31
H -1.73 -2.19 1.59

24
product, +12.3 kcal/mol relative to the reactant
C 0.52 0.35 -0.29
C -0.97 0.08 -0.21
C -1.57 -0.22 -1.59
N -1.52 0.99 -2.41
C 1.11 0.96 0.98
C 2.60 0.72 1.09
O 2.79 -0.69 1.21
C -1.30 -1.05 0.74
N -0.54 -1.90 1.29
O -2.63 -1.10 0.99
H 1.04 -0.58 -0.52
H 0.70 1.02 -1.13
H -1.48 0.97 0.18
H -2.57 -0.62 -1.46
H -0.96 -0.98 -2.07
H -1.72 0.76 -3.38
H -2.24 1.64 -2.12
H 0.92 2.03 1.01
H 0.64 0.52 1.87
H 3.00 1.23 1.96
H 3.11 1.10 0.20
H 3.73 -0.87 1.25
H 0.43 -1.75 1.05
H -2.75 -1.85 1.58

Changing bonds at start, saddle and product (Å; atoms numbered as listed): N9-H24 1.00, 1.32, 2.23; O10-H24 2.44, 1.32, 0.97